Calculated reactions, lowest barriers found (gas phase, no zero-point energy; reactants and products apart; closed-shell steps only)

From C=C(O)CC=C=C=C(C)OC
* COC(C)=C=C1CCC(=O)C1, ΔE = -133 ± 2 kJ/mol, activation energy 205 ± 9 kJ/mol
* COC(C)=C=C=CCC(C)=O, ΔE = -47 ± 2 kJ/mol, activation energy 274 ± 2 kJ/mol
From CC1=C(C=O)N1.NC(N)SS
* C[C@@]1(N[C@@H](N)SS)N/C1=C/O, ΔE = -149 ± 3 kJ/mol, activation energy 29 ± 3 kJ/mol
From CNNC(C)(O)C[SiH3]
* C/N=[NH+]/[C-](C)C[SiH3].O, ΔE = 114 ± 2 kJ/mol, activation energy 186 ± 2 kJ/mol
* CC(=O)C[SiH3].CNN, ΔE = 47 ± 2 kJ/mol, activation energy 188 ± 2 kJ/mol
* C/C(O)=C\[SiH3].CNN, ΔE = 86 ± 2 kJ/mol, activation energy 274 ± 2 kJ/mol
* CNNC(C)=O.C[SiH3], ΔE = -19 ± 2 kJ/mol, activation energy 288 ± 2 kJ/mol
* C=N.CC(N)(O)C[SiH3], ΔE = -15 ± 2 kJ/mol, activation energy 304 ± 2 kJ/mol
From CO[C@@H]1OCC=N[C@]1(N)Cl
* COC1OCC=NC1=N.Cl, ΔE = 66 ± 3 kJ/mol, activation energy 94 ± 3 kJ/mol
* COC1OC=CN=C1Cl.N, ΔE = 55 ± 3 kJ/mol, activation energy 200 ± 3 kJ/mol
* COC(OCC=N)C(=N)Cl, ΔE = 62 ± 3 kJ/mol, activation energy 260 ± 3 kJ/mol
* COC1=C(N)NC(Cl)CO1, ΔE = 12 ± 3 kJ/mol, activation energy 369 ± 3 kJ/mol
From CN(C)N=C=NOC(F)(F)F
* C=NC.N#CNOC(F)(F)F, ΔE = -33 ± 3 kJ/mol, activation energy 161 ± 3 kJ/mol
From C#C[C@@H]1[C@](C)(Br)[C@]1(N)CO
* C=C=CC(C)(Br)/C(N)=C/O, ΔE = -63 ± 3 kJ/mol, activation energy 165 ± 3 kJ/mol
* C=C=CC(C)(Br)/C(N)=C\O, ΔE = -32 ± 3 kJ/mol, activation energy 189 ± 3 kJ/mol
* C=C(N)C(C)(Br)C=C=CO, ΔE = -48 ± 3 kJ/mol, activation energy 320 ± 3 kJ/mol
From C=C(O)C(C=O)C(O)=S
* C=C(O)C(C=O)C(=O)S, ΔE = -14 ± 3 kJ/mol, activation energy 127 ± 3 kJ/mol
* C=C=O.O/C=C/C(O)=S, ΔE = 66 ± 3 kJ/mol, activation energy 159 ± 3 kJ/mol
* O=C1C[C@@H](O)[C@@H]1C(O)=S, ΔE = -5 ± 3 kJ/mol, activation energy 167 ± 3 kJ/mol
* C=C(O)C1=C(O)SC1O, ΔE = 57 ± 3 kJ/mol, activation energy 237 ± 3 kJ/mol
From C/C(N)=C(\C)Cl.CC(=O)C=N
* C=C(Cl)[C@@](C)(N)[C@@H](N)C(C)=O, ΔE = -56 ± 3 kJ/mol, activation energy 105 ± 3 kJ/mol
* C=C(Cl)[C@@](C)(N)[C@@](C)(O)C=N, ΔE = -22 ± 3 kJ/mol, activation energy 147 ± 3 kJ/mol
* C=C(Cl)[C@@](C)(N)O[C@@H](C)C=N, ΔE = 8 ± 3 kJ/mol, activation energy 160 ± 3 kJ/mol
* C=C(C=N)O[C@@](C)(Cl)[C@@H](C)N, ΔE = -3 ± 3 kJ/mol, activation energy 207 ± 3 kJ/mol
From C=C(C)N1C(=C)C1C
* C=CC(=C)N=C(C)C, ΔE = -113 ± 2 kJ/mol, activation energy 114 ± 2 kJ/mol
* C#CC(C)N=C(C)C, ΔE = -32 ± 2 kJ/mol, activation energy 188 ± 2 kJ/mol
* C=C=C(C)N=C(C)C, ΔE = -52 ± 2 kJ/mol, activation energy 237 ± 2 kJ/mol
* C=C1[C-](C)[N+]1=C(C)C, ΔE = 139 ± 2 kJ/mol, activation energy 266 ± 2 kJ/mol
* C=C=C.CC1=NC1C, ΔE = 128 ± 2 kJ/mol, activation energy 279 ± 3 kJ/mol
* C#CC.CC1=NC1C, ΔE = 122 ± 2 kJ/mol, activation energy 280 ± 2 kJ/mol
From C=C=CCCP.N#CC1=C[SiH2]1
* C=C(/C=C/CP)C(=N)C1=C[SiH2]1, ΔE = -100 ± 3 kJ/mol, activation energy 148 ± 3 kJ/mol
* PCC/C=C1\CC2[SiH2]C2=C=N1, ΔE = -13 ± 4 kJ/mol, activation energy 183 ± 3 kJ/mol
From CN(O)CCl
* C=[N+](C)[O-].Cl, ΔE = 72 ± 2 kJ/mol, activation energy 56 ± 1 kJ/mol
* C=NCCl.O, ΔE = -83 ± 1 kJ/mol, activation energy 272 ± 1 kJ/mol
* C/N=C/Cl.O, ΔE = -89 ± 2 kJ/mol, activation energy 273 ± 1 kJ/mol
* CCN(O)Cl, ΔE = 78 ± 1 kJ/mol, activation energy 345 ± 1 kJ/mol
From C=C(C)C(=O)S.CB1C(F)=C1F
* CB1OC(S)=C(C)CC(F)=C1F, ΔE = -279 ± 4 kJ/mol, activation energy 91 ± 4 kJ/mol
* C=C(C)C(=O)SB(C)/C(F)=C/F, ΔE = -211 ± 4 kJ/mol, activation energy 157 ± 4 kJ/mol
* C=C(C[C@@]1(F)B(C)[C@@H]1F)C(=O)S, ΔE = 1 ± 4 kJ/mol, activation energy 187 ± 4 kJ/mol
* CB1[C@]2(F)CC(C)=C(S)O[C@]12F, ΔE = 14 ± 4 kJ/mol, activation energy 187 ± 9 kJ/mol